Calculated start, saddle point and product (electronic energies, gas phase; from a machine-learned potential, ±0.6 kcal/mol)

C[C@@]1(O)[C@H](O)[C@@]1([SiH3])CBr → CC(=O)[C@H](O)[C@@H]([SiH3])CBr

Reactant (Å):
C 1.35 1.73 -0.60
C 0.09 0.92 -0.53
O -1.03 1.75 -0.64
C -0.02 -0.42 -1.15
O -1.23 -0.66 -1.81
C -0.03 -0.33 0.37
Si -1.63 -0.68 1.27
C 1.21 -0.84 1.05
Br 1.18 -2.81 1.14
H 1.39 2.42 0.24
H 2.24 1.11 -0.60
H 1.34 2.32 -1.52
H -1.70 1.26 -1.13
H 0.85 -0.86 -1.62
H -1.52 -1.55 -1.61
H -2.60 0.41 1.15
H -1.28 -0.90 2.69
H -2.25 -1.92 0.74
H 1.28 -0.52 2.09
H 2.13 -0.61 0.53

Transition state (Å), 45.3 kcal/mol above it:
C 1.20 2.05 -1.65
C 0.28 1.33 -0.74
O -0.52 2.06 -0.06
C 0.26 -0.17 -0.61
O -0.62 -0.58 -1.67
C -0.12 -0.55 0.77
Si -1.88 -0.80 1.23
C 0.88 -1.27 1.50
Br 1.05 -3.34 0.83
H 1.41 3.05 -1.29
H 2.10 1.47 -1.80
H 0.68 2.12 -2.61
H -1.02 1.46 0.55
H 1.28 -0.51 -0.82
H -0.64 -1.54 -1.63
H -2.66 0.43 0.89
H -1.96 -1.00 2.69
H -2.59 -1.92 0.57
H 0.68 -1.45 2.55
H 1.92 -1.00 1.32

Product (Å), at -20.1 kcal/mol:
C 0.28 1.99 -2.02
C 0.45 1.56 -0.60
O 0.48 2.34 0.32
C 0.64 0.06 -0.33
O 0.08 -0.64 -1.43
C 0.04 -0.35 1.01
Si -1.83 -0.59 0.87
C 0.78 -1.49 1.67
Br 0.79 -3.14 0.61
H 0.30 3.07 -2.07
H 1.07 1.55 -2.64
H -0.66 1.60 -2.41
H 0.17 0.51 1.68
H 1.73 -0.09 -0.31
H 0.25 -1.58 -1.30
H -2.41 0.56 0.16
H -2.38 -0.65 2.24
H -2.19 -1.84 0.17
H 0.34 -1.78 2.62
H 1.83 -1.26 1.81

Bond lengths, start to saddle to product (Å; atoms in order): C2-C6 1.55, 2.44, 2.53; O3-H13 0.96, 0.99, 2.30; C6-H13 2.75, 2.22, 1.10